Computed reactions, easiest found (gas phase, no zero-point energy; reactants and products apart; closed-shell steps only)

reactant: CC#CCSC[SiH3]
product: C=C=CC.[SiH3]C=S
barrier: 41.4 ± 0.5 kcal/mol
reaction energy: 27.6 ± 0.5 kcal/mol

reactant: CC#CCSC[SiH3]
product: CC1=CCSC[SiH2]1
barrier: 50.1 ± 0.5 kcal/mol
reaction energy: -37.9 ± 0.5 kcal/mol

reactant: CC#CCSC[SiH3]
product: C=C=C(C)SC[SiH3]
barrier: 54.7 ± 0.6 kcal/mol
reaction energy: -1.3 ± 0.5 kcal/mol

reactant: CC#CCSC[SiH3]
product: CC1=C([SiH3])CSC1
barrier: 62.3 ± 0.5 kcal/mol
reaction energy: -33.1 ± 0.5 kcal/mol

reactant: CC#CCSC[SiH3]
product: CC#CCS[SiH2]C
barrier: 70.8 ± 0.5 kcal/mol
reaction energy: -26.0 ± 0.5 kcal/mol


reactant: CC[O+]([BH2-]C(C)N1CS1)CPN
product: CC.CC([BH-]1[NH2+]PCO1)N1CS1
barrier: 58.3 ± 0.9 kcal/mol
reaction energy: -37.9 ± 0.8 kcal/mol

reactant: CC[O+]([BH2-]C(C)N1CS1)CPN
product: CCOBC(C)N1CS1.CPN
barrier: 60.4 ± 0.9 kcal/mol
reaction energy: -34.3 ± 0.8 kcal/mol


reactant: C=C(C)[C@H]1NCC[C@H]1C
product: C=C(C)[C@H]1[NH2+]C[CH-][C@H]1C
barrier: 81.3 ± 0.6 kcal/mol
reaction energy: 74.3 ± 0.6 kcal/mol

reactant: C=C(C)[C@H]1NCC[C@H]1C
product: C=NC(C(=C)C)C(C)C
barrier: 111.5 ± 0.6 kcal/mol
reaction energy: 10.3 ± 0.6 kcal/mol


reactant: FCN1OCON2CC=C12
product: C=CC1=NOCON1CF
barrier: 24.9 ± 0.7 kcal/mol
reaction energy: -28.0 ± 0.7 kcal/mol

reactant: FCN1OCON2CC=C12
product: FC/N=C1\C2CN1OCO2
barrier: 34.5 ± 2.1 kcal/mol
reaction energy: -28.5 ± 0.7 kcal/mol

reactant: FCN1OCON2CC=C12
product: O=CON1CC/C1=N/CF
barrier: 36.7 ± 0.7 kcal/mol
reaction energy: -61.3 ± 0.7 kcal/mol

reactant: FCN1OCON2CC=C12
product: O=CON(CF)C1=NCC1
barrier: 38.8 ± 0.8 kcal/mol
reaction energy: -58.5 ± 0.7 kcal/mol


reactant: C/C(C#N)=C/S
product: CC(=C=N)C=S
barrier: 38.7 ± 0.4 kcal/mol
reaction energy: 20.4 ± 0.4 kcal/mol

reactant: C/C(C#N)=C/S
product: CC(C#N)C=S
barrier: 65.1 ± 0.4 kcal/mol
reaction energy: 6.1 ± 0.4 kcal/mol


reactant: CO[C@H]1[C@@H](C)[C@@]1(Br)N(N)P
product: Br.COC1C(C)=C1N(N)P
barrier: 38.7 ± 0.8 kcal/mol
reaction energy: 36.1 ± 0.8 kcal/mol

reactant: CO[C@H]1[C@@H](C)[C@@]1(Br)N(N)P
product: CO[C@H]1[C@@H](C)[C@@]1(Br)N([NH3+])[PH-]
barrier: 44.8 ± 0.7 kcal/mol
reaction energy: 36.9 ± 0.7 kcal/mol

reactant: CO[C@H]1[C@@H](C)[C@@]1(Br)N(N)P
product: CO[C@H]1[C@@H](C)[C@@]1(Br)N=[PH2]N
barrier: 62.0 ± 0.7 kcal/mol
reaction energy: -25.5 ± 0.8 kcal/mol

reactant: CO[C@H]1[C@@H](C)[C@@]1(Br)N(N)P
product: CO[C@H]1[C@@H](C)[C@@H]1Br.NN=P
barrier: 89.5 ± 0.7 kcal/mol
reaction energy: 16.5 ± 0.7 kcal/mol


reactant: C1=C2OCNNC12
product: C=NNC1C=C1O
barrier: 24.1 ± 0.5 kcal/mol
reaction energy: -10.7 ± 0.5 kcal/mol

reactant: C1=C2OCNNC12
product: C=NNC1CC1=O
barrier: 24.2 ± 0.5 kcal/mol
reaction energy: -27.2 ± 0.5 kcal/mol

reactant: C1=C2OCNNC12
product: C=N.N=CC=C=O
barrier: 24.7 ± 0.5 kcal/mol
reaction energy: -52.5 ± 0.5 kcal/mol

reactant: C1=C2OCNNC12
product: C=C1C=NNCO1
barrier: 57.5 ± 0.5 kcal/mol
reaction energy: -61.4 ± 0.5 kcal/mol


reactant: CCC(C)C1=C(F)SSC1
product: CC[C@H](C)[C@]1(C(F)=S)CS1
barrier: 47.3 ± 2.1 kcal/mol
reaction energy: 6.0 ± 0.7 kcal/mol

reactant: CCC(C)C1=C(F)SSC1
product: CCC(C)/C(=C/S)C(F)=S
barrier: 57.1 ± 2.1 kcal/mol
reaction energy: 5.8 ± 0.7 kcal/mol

reactant: CCC(C)C1=C(F)SSC1
product: C/C=C1\CSSC1F.C=C
barrier: 60.2 ± 0.7 kcal/mol
reaction energy: 25.7 ± 0.7 kcal/mol

reactant: CCC(C)C1=C(F)SSC1
product: CC[C@H](C)[C@H](C=S)C(F)=S
barrier: 62.1 ± 2.1 kcal/mol
reaction energy: 10.8 ± 0.7 kcal/mol


reactant: CCC(=O)NC(C)=S
product: CCC(=O)/N=C(\C)S
barrier: 37.4 ± 0.6 kcal/mol
reaction energy: 12.4 ± 0.6 kcal/mol

reactant: CCC(=O)NC(C)=S
product: C=C(S)NC(=O)CC
barrier: 60.6 ± 0.6 kcal/mol
reaction energy: 13.4 ± 0.6 kcal/mol

reactant: CCC(=O)NC(C)=S
product: CC(=N)S.CC=C=O
barrier: 66.4 ± 0.6 kcal/mol
reaction energy: 45.0 ± 0.6 kcal/mol

reactant: CCC(=O)NC(C)=S
product: C/C=C1/NC(C)(S)O1
barrier: 75.0 ± 0.6 kcal/mol
reaction energy: 41.2 ± 0.6 kcal/mol

reactant: CCC(=O)NC(C)=S
product: CC.CC(=S)N=C=O
barrier: 89.3 ± 0.6 kcal/mol
reaction energy: 22.1 ± 0.6 kcal/mol

reactant: CCC(=O)NC(C)=S
product: C.CCC(=O)N=C=S
barrier: 93.7 ± 0.6 kcal/mol
reaction energy: 16.7 ± 0.6 kcal/mol


reactant: C=C(F)N=C=O.C=CC(P)CC
product: CC[C@H](P)[C@@H]1CCC(F)=NC1=O
barrier: 25.1 ± 0.8 kcal/mol
reaction energy: -38.1 ± 0.8 kcal/mol

reactant: C=C(F)N=C=O.C=CC(P)CC
product: CC[C@H](P)[C@H]1CCC(F)=NC1=O
barrier: 29.4 ± 0.9 kcal/mol
reaction energy: -37.8 ± 0.8 kcal/mol

reactant: C=C(F)N=C=O.C=CC(P)CC
product: C=C(C(=O)/N=C(\C)F)C(P)CC
barrier: 43.2 ± 0.8 kcal/mol
reaction energy: -24.6 ± 0.8 kcal/mol

reactant: C=C(F)N=C=O.C=CC(P)CC
product: C=C[C@H](P)[C@@H](C)C(=O)/N=C(\C)F
barrier: 59.0 ± 0.8 kcal/mol
reaction energy: -22.5 ± 0.8 kcal/mol


reactant: C[C@H]1C[C@]12C[C@]2(C)S
product: CC(=S)C[C@H]1C[C@@H]1C
barrier: 57.5 ± 0.6 kcal/mol
reaction energy: -16.1 ± 0.6 kcal/mol

reactant: C[C@H]1C[C@]12C[C@]2(C)S
product: C.C[C@H]1C[C@]12CC2=S
barrier: 97.9 ± 2.1 kcal/mol
reaction energy: 26.4 ± 0.6 kcal/mol


reactant: N=C=CC1=C(N)CN1S
product: C=C(N)/C(C=C=N)=N/S
barrier: 22.3 ± 0.6 kcal/mol
reaction energy: -23.5 ± 0.6 kcal/mol

reactant: N=C=CC1=C(N)CN1S
product: N=C/C=C1\C(=N)CN1S
barrier: 37.7 ± 0.7 kcal/mol
reaction energy: -15.0 ± 0.6 kcal/mol

reactant: N=C=CC1=C(N)CN1S
product: N=C=CC1C(=[NH2+])CN1[S-]
barrier: 46.2 ± 0.7 kcal/mol
reaction energy: 18.6 ± 0.7 kcal/mol

reactant: N=C=CC1=C(N)CN1S
product: N=C=CC1=C(N)C=N1.S
barrier: 46.4 ± 0.6 kcal/mol
reaction energy: 35.7 ± 0.6 kcal/mol

reactant: N=C=CC1=C(N)CN1S
product: N=C1CC2=C(N)CN2S1
barrier: 56.2 ± 0.6 kcal/mol
reaction energy: -19.8 ± 0.6 kcal/mol

reactant: N=C=CC1=C(N)CN1S
product: C/[N+](S)=C(\[C][NH-])C=C=N
barrier: 97.0 ± 0.6 kcal/mol
reaction energy: 6.6 ± 0.6 kcal/mol